Calculated reactions (gas phase, no zero-point energy; relative to separate molecules; closed-shell steps only)

CN1OC(F)NC1=O

| product | barrier (kcal/mol) | kind |
|---|---|---|
| Cn1ocnc1=O.F | 43 ± 1 | loss of hydrogen fluoride |
| CN(OC=N)C(=O)F | 47 ± 1 |  |
| C=NC(=N)O.O=CF | 56 ± 1 |  |
| CN1OC(F)N=C1O | 57 ± 1 | [1,3] hydrogen shift |
| C=NC(=O)NC(O)F | 64 ± 1 |  |
| CN(O)C(=O)/N=C/F | 65 ± 1 |  |
| CN1OC1=N.O=CF | 67 ± 1 |  |
| COC1=NOC(F)N1 | 80 ± 1 | [1,3] shift of a group |
| C[NH+]1O[C-](F)NC1=O | 82 ± 1 | hydrogen shift |

---

NCN(C=O)CC(N)=S

| product | barrier (kcal/mol) | kind |
|---|---|---|
| NC[N+](/C=C(/N)[S-])=C/O | 40 ± 1 | [1,4] hydrogen shift |
| NC1(S)CN(C=O)CN1 | 41 ± 1 |  |
| N=C(S)CN(C=O)CN | 41 ± 1 | [1,3] hydrogen shift |
| C=N.NC(=S)C/N=C/O | 44 ± 1 |  |
| NCN1CC(=S)NC1O | 47 ± 1 |  |
| C=N.NC(=S)CNC=O | 51 ± 1 |  |
| N=C1CN(CN)C(O)S1 | 68 ± 1 |  |
| C=O.NC/N=C\C(N)=S | 94 ± 1 | loss of formaldehyde |

---

CCC1POOCN1C

| product | barrier (kcal/mol) | kind |
|---|---|---|
| CCC1N(C)CO[PH]1=O | 15 ± 2 | [1,2] shift of a group |
| CCC(PO)N(C)C=O | 27 ± 2 |  |

---

CON(CC#N)SC

| product | barrier (kcal/mol) | kind |
|---|---|---|
| COCN(C#N)SC | 77 ± 1 |  |

---

C=C1C(=N)C1S.C=CC1(N)CO1

| product | barrier (kcal/mol) | kind |
|---|---|---|
| N[C@]1([C@H]2CNC3=C(C2)[C@@H]3S)CO1 | 31 ± 1 | [4+2] cycloaddition |
| C=C[C@]1(N[C@@]2(C)C(=N)[C@@H]2S)CO1 | 50 ± 1 | addition |

---

C=C(C)C#C/N=N\C

| product | barrier (kcal/mol) | kind |
|---|---|---|
| C=NN=C=CC(=C)C | 42 ± 1 | [1,5] hydrogen shift |